Calculated reactions, lowest barriers found (electronic energies, gas phase; reactants and products apart; closed-shell steps only; from a machine-learned potential)

reactant: C=C=C(C)C(C)(O)CC
product: CC#CC.CCC(C)=O
barrier: 176 ± 2 kJ/mol
reaction energy: 31 ± 2 kJ/mol

reactant: C=C=C(C)C(C)(O)CC
product: C/C=C(\C)O.CC#CC
barrier: 254 ± 2 kJ/mol
reaction energy: 80 ± 2 kJ/mol

reactant: C=C=C(C)C(C)(O)CC
product: C=C(O)CC.CC#CC
barrier: 259 ± 2 kJ/mol
reaction energy: 80 ± 2 kJ/mol

reactant: C=C=C(C)C(C)(O)CC
product: C=C=CC.CCC(C)=O
barrier: 337 ± 2 kJ/mol
reaction energy: 48 ± 2 kJ/mol

reactant: C=C=C(C)C(C)(O)CC
product: C=C=C(C)C(C)=O.CC
barrier: 362 ± 2 kJ/mol
reaction energy: 27 ± 2 kJ/mol

reactant: C=C=C(C)C(C)(O)CC
product: CCC1(O)CC(C)=C1C
barrier: 398 ± 2 kJ/mol
reaction energy: -39 ± 2 kJ/mol

reactant: CN1C=NPC12BC2
product: CN1C=[N+]=PC12[BH2-]C2
barrier: 28 ± 2 kJ/mol
reaction energy: -173 ± 2 kJ/mol

reactant: CN1C=NPC12BC2
product: CN/C=N\PC1=CB1
barrier: 208 ± 2 kJ/mol
reaction energy: -15 ± 2 kJ/mol

reactant: CC(C)=C=CBS
product: B=S.C#CC(C)C
barrier: 132 ± 2 kJ/mol
reaction energy: 97 ± 2 kJ/mol

reactant: CC(C)=C=CBS
product: B=S.C=C=C(C)C
barrier: 224 ± 2 kJ/mol
reaction energy: 88 ± 2 kJ/mol

reactant: CC(C)=C=CBS
product: CC(C)C1=CB1S
barrier: 267 ± 2 kJ/mol
reaction energy: -11 ± 2 kJ/mol

reactant: CC(C)=C=CBS
product: C=C(C)/C=C\BS
barrier: 284 ± 2 kJ/mol
reaction energy: -30 ± 2 kJ/mol

reactant: CC(C)=C=CBS
product: CC1=C(CBS)C1
barrier: 395 ± 2 kJ/mol
reaction energy: 103 ± 2 kJ/mol

reactant: C=C/C(CCC)=N\CC
product: C/C=C(CCC)\N=C\C
barrier: 151 ± 3 kJ/mol
reaction energy: -18 ± 3 kJ/mol

reactant: C=C/C(CCC)=N\CC
product: CCCC1=CCN1CC
barrier: 237 ± 3 kJ/mol
reaction energy: 65 ± 3 kJ/mol

reactant: C=C/C(CCC)=N\CC
product: C.C=C=C(CCC)N=C
barrier: 358 ± 3 kJ/mol
reaction energy: 148 ± 3 kJ/mol

reactant: COS(=O)(=O)OCc1ccc(C#N)cc1
product: COS(=O)O.N#Cc1ccc(C=O)cc1
barrier: 330 ± 4 kJ/mol
reaction energy: 65 ± 4 kJ/mol

reactant: C=NCC(C)/C(C)=C/N
product: C=NCC(N)/C(C)=C\C
barrier: 171 ± 3 kJ/mol
reaction energy: 15 ± 3 kJ/mol

reactant: C=NCC(C)/C(C)=C/N
product: C=C1[C@@H](C)CNC[C@@H]1N
barrier: 189 ± 3 kJ/mol
reaction energy: -59 ± 3 kJ/mol

reactant: C=NCC(C)/C(C)=C/N
product: CC1=C(C)C(N)N(C)C1
barrier: 262 ± 3 kJ/mol
reaction energy: -59 ± 3 kJ/mol

reactant: CC/C(=N\O)C(C)(Cl)OCS
product: CC[C@@]1(NO)SCO[C@@]1(C)Cl
barrier: 162 ± 3 kJ/mol
reaction energy: -23 ± 3 kJ/mol

reactant: CC/C(=N\O)C(C)(Cl)OCS
product: C=C(OCS)/C(CC)=N/O.Cl
barrier: 183 ± 3 kJ/mol
reaction energy: 78 ± 3 kJ/mol

reactant: CC/C(=N\O)C(C)(Cl)OCS
product: C=S.CC/C(=N\O)C(C)(O)Cl
barrier: 183 ± 3 kJ/mol
reaction energy: 62 ± 3 kJ/mol

reactant: CC/C(=N\O)C(C)(Cl)OCS
product: C.C=C(N=O)C(C)(Cl)OCS
barrier: 334 ± 3 kJ/mol
reaction energy: 168 ± 3 kJ/mol

reactant: COC[BH-]1C[S+]1C
product: COCB(C)SC
barrier: 192 ± 2 kJ/mol
reaction energy: -118 ± 2 kJ/mol

reactant: C/C(Br)=C/CN.CC12C=C1N2
product: CC1=C[C@@]2(N1)[C@@H](CN)[C@@]2(C)Br
barrier: -2 ± 3 kJ/mol
reaction energy: -262 ± 3 kJ/mol

reactant: C/C(Br)=C/CN.CC12C=C1N2
product: C[C@@H](Br)[C@H](CN)[C@H]1C2=N[C@]21C
barrier: 87 ± 3 kJ/mol
reaction energy: -130 ± 3 kJ/mol

reactant: CCC#CN(N)C(N)F
product: CCC#CN(N)C=N.F
barrier: 138 ± 3 kJ/mol
reaction energy: 41 ± 3 kJ/mol

reactant: CCC#CN(N)C(N)F
product: CCC=C=NN.N=CF
barrier: 190 ± 3 kJ/mol
reaction energy: 29 ± 3 kJ/mol

reactant: CCC#CN(N)C(N)F
product: CCC#CNN.N=CF
barrier: 251 ± 3 kJ/mol
reaction energy: 88 ± 3 kJ/mol

reactant: Br/C=C1\CCO1
product: C=C.O=C=CBr
barrier: 242 ± 2 kJ/mol
reaction energy: 62 ± 2 kJ/mol

reactant: Br/C=C1\CCO1
product: C=C=CBr.C=O
barrier: 342 ± 2 kJ/mol
reaction energy: 114 ± 2 kJ/mol

reactant: Br/C=C1\CCO1
product: BrCC1=[O+][CH-]C1
barrier: 349 ± 2 kJ/mol
reaction energy: 189 ± 2 kJ/mol

reactant: Br/C=C1\CCO1
product: OCCC#CBr
barrier: 357 ± 2 kJ/mol
reaction energy: 48 ± 2 kJ/mol

reactant: Br/C=C1\CCO1
product: OCC=C=CBr
barrier: 390 ± 2 kJ/mol
reaction energy: 31 ± 2 kJ/mol

reactant: FN1COC=C2CN=C21
product: C=NC1=C=COCN1F
barrier: 173 ± 3 kJ/mol
reaction energy: 114 ± 3 kJ/mol

reactant: FN1COC=C2CN=C21
product: C1=NC2=NCC2=CO1.F
barrier: 198 ± 3 kJ/mol
reaction energy: -206 ± 3 kJ/mol

reactant: FN1COC=C2CN=C21
product: C=NC1=NCC1(F)C=O
barrier: 229 ± 9 kJ/mol
reaction energy: -214 ± 3 kJ/mol

reactant: FN1COC=C2CN=C21
product: FC1=NCC2=COCN21
barrier: 261 ± 3 kJ/mol
reaction energy: -294 ± 3 kJ/mol

reactant: FN1COC=C2CN=C21
product: FN1COCC2=CN=C21
barrier: 375 ± 3 kJ/mol
reaction energy: 141 ± 3 kJ/mol